Calculated reactions (gas phase, electronic energies; reactants and products apart; closed-shell steps only; from a machine-learned potential, ±0.6 kcal/mol)

reactant: C[CH:1](C)[C:2](F)(CC=N)[Cl:3]
product: C[C:1](C)=[C:2](F)CC=N.[ClH:3]
bonds: broken C1–H4, C2–Cl3; formed Cl3–H4
barrier: 49.9 kcal/mol
reaction energy: 17.5 kcal/mol

reactant: CC(C)[C:1](Cl)([F:2])[CH2:3]C=N
product: CC(C)/[C:1](Cl)=[CH:3]/C=N.[FH:2]
bonds: broken C1–F2, C3–H4; formed F2–H4
barrier: 58.6 kcal/mol
reaction energy: 10.4 kcal/mol

reactant: CC(C)C(F)(Cl)[CH2:1]C=[NH:2]
product: CC(C)C(F)(Cl)/[CH:1]=C/[NH2:2]
bonds: broken C1–H3; formed N2–H3
barrier: 62.5 kcal/mol
reaction energy: -0.3 kcal/mol

reactant: C[CH:1](C)[C:2](Cl)(CC=N)[F:3]
product: C[C:1](C)=[C:2](Cl)CC=N.[FH:3]
bonds: broken C1–H4, C2–F3; formed F3–H4
barrier: 65.5 kcal/mol
reaction energy: 13.1 kcal/mol

reactant: CC(C)[C:1](F)([Cl:2])[CH2:3][CH:4]=N
product: CC(C)[C:1](F)([CH2:3][Cl:2])[CH:4]=N
bonds: broken C1–Cl2, C3–C4; formed C1–C4, Cl2–C3
barrier: 75.0 kcal/mol
reaction energy: 1.6 kcal/mol

reactant: CC(C)C(F)(Cl)[CH2:1][CH:2]=[NH:3]
product: CC(C)C(F)(Cl)[CH3:1].[CH:2]#[N:3]
bonds: broken C1–C2, N3–H4; formed C1–H4
barrier: 101.6 kcal/mol
reaction energy: 5.5 kcal/mol

reactant: CP1CC1[CH:1]=[O:2].CSCC(=[O:3])[OH:4]
product: CSCC([O:3][C@@H:1]([C@H]1CP1C)[OH:2])=[O:4]
bonds: broken O4–H5; formed C1–O3, O2–H5
barrier: 11.1 kcal/mol
reaction energy: -9.4 kcal/mol

reactant: CP1CC1[CH:1]=[O:2].CS[CH2:3]C(O)=[O:4]
product: CS/[CH:3]=C(/O)[O:4][C@@H:1]([C@H]1CP1C)[OH:2]
bonds: broken C3–H5; formed C1–O4, O2–H5
barrier: 39.3 kcal/mol
reaction energy: 14.0 kcal/mol

reactant: CP1C[CH:1]1[CH:2]=O.CSCC(=[O:3])[OH:4]
product: CP1C[CH2:1]1.CSCC([OH:3])=[O:4].[O+]#[C-:2]
bonds: broken C1–C2, C2–H5, O4–H6; formed C1–H6, H5–O3
barrier: 61.5 kcal/mol
reaction energy: 4.6 kcal/mol

reactant: CCC(C)=C=C/C([NH2:1])=[CH:2]\NC
product: CCC(C)=C=CC(=[NH:1])[CH2:2]NC
bonds: broken N1–H3; formed C2–H3
barrier: 64.6 kcal/mol
reaction energy: -2.6 kcal/mol